Computed reactions, easiest found (electronic energies, gas phase; relative to separate molecules; from a machine-learned potential, ±0.03 eV)

Start: Br.CS(=O)C1=CC(=O)NC1=O
1. CS(=O)C1(Br)CC(=O)NC1=O; barrier 1.54 eV; ΔE = -0.79 eV  (addition)

Start: Cl.O=C1C=C(Cl)C(=O)N1
1. O=C1NC(O)(Cl)C=C1Cl; barrier 0.95 eV; ΔE = 0.21 eV  (addition)
2. O=C1C=C(Cl)C(O)(Cl)N1; barrier 1.04 eV; ΔE = 0.13 eV  (addition)
3. NC(=O)/C(Cl)=C\C(=O)Cl; barrier 1.37 eV; ΔE = 0.24 eV
4. O=C1CC(Cl)(Cl)C(=O)N1; barrier 1.98 eV; ΔE = -0.55 eV  (addition)
5. O=C1NC(=O)[C@@H](Cl)[C@@H]1Cl; barrier 2.29 eV; ΔE = -0.55 eV  (addition)

Start: C#CC1=CC(=O)NC1=O.Cl
1. C#CC1=CC(=O)NC1(O)Cl; barrier 0.99 eV; ΔE = 0.13 eV  (addition)
2. C=C=C1C(=O)NC(=O)C1Cl; barrier 1.67 eV; ΔE = -0.65 eV  (addition)
3. C=C(Cl)C1=CC(=O)NC1=O; barrier 1.93 eV; ΔE = -1.45 eV  (addition)
4. C#CC1(Cl)CC(=O)NC1=O; barrier 1.98 eV; ΔE = -0.42 eV  (addition)

Start: Cl.N#CC1=CC(=O)NC1=O
1. N#CC1=CC(=O)NC1(O)Cl; barrier 1.05 eV; ΔE = 0.12 eV  (addition)
2. N=C(Cl)C1=CC(=O)NC1=O; barrier 1.80 eV; ΔE = -0.30 eV  (addition)
3. N#C[C@@H]1C(=O)NC(=O)[C@H]1Cl; barrier 2.16 eV; ΔE = -0.52 eV  (addition)
4. N#CC1(Cl)CC(=O)NC1=O; barrier 2.23 eV; ΔE = -0.45 eV  (addition)